Calculated reactions (gas phase, no zero-point energy; products apart; closed-shell steps only; from a machine-learned potential)

reactant: CC([C:1]1=C[CH:2]1[CH2:4]c1ccccc1)=[CH2:3]
product: CC(=[C:1]=C/[CH:2]=[CH:4]/c1ccccc1)[CH3:3]
bonds: broken C1–C2, C4–H5; formed C3–H5
barrier: 169 ± 2 kJ/mol
reaction energy: -86 ± 2 kJ/mol

reactant: CC(C1=C[CH:1]1Cc1ccccc1)=[CH2:2]
product: CC(=C1C=[C:1]1Cc1ccccc1)[CH3:2]
bonds: broken C1–H3; formed C2–H3
barrier: 275 ± 2 kJ/mol
reaction energy: 25 ± 2 kJ/mol


reactant: C[C:3]([CH:2]1C=[CH:1]1)=[CH2:4]
product: C[C@@:3]12[C@@H:1](C=[CH:2]1)[CH2:4]2
bonds: broken C1–C2; formed C1–C3, C1–C4
barrier: 228 ± 1 kJ/mol
reaction energy: -23 ± 1 kJ/mol

reactant: CC(=[CH2:1])[CH:2]1C=[CH:3]1
product: CC1=[CH:2]C=[CH:3][CH2:1]1
bonds: broken C2–C3; formed C1–C3
barrier: 259 ± 8 kJ/mol
reaction energy: -222 ± 1 kJ/mol

reactant: C[C:2](=[CH2:1])[CH:3]1C=C1
product: C[CH:2]1[CH2:1][C:3]12C=C2
bonds: broken C3–H4; formed C1–C3, C2–H4
barrier: 364 ± 1 kJ/mol
reaction energy: 75 ± 1 kJ/mol


reactant: CN(C1C(C(N)=O)=[CH:1]1)[CH3:2]
product: C[N+](C1/C(=C(/N)[O-])[CH2:1]1)=[CH2:2]
bonds: broken C2–H3; formed C1–H3
barrier: 172 ± 3 kJ/mol
reaction energy: 97 ± 3 kJ/mol

reactant: CN(C1C(C(N)=O)=[CH:1]1)[CH3:2]
product: C[N+](C1/C(=C(\N)[O-])[CH2:1]1)=[CH2:2]
bonds: broken C2–H3; formed C1–H3
barrier: 172 ± 3 kJ/mol
reaction energy: 107 ± 3 kJ/mol

reactant: CN(C)C1C=C1C([NH2:1])=[O:2]
product: CN(C)C1C=C1C(=[NH:1])[OH:2]
bonds: broken N1–H3; formed O2–H3
barrier: 197 ± 3 kJ/mol
reaction energy: 47 ± 3 kJ/mol

reactant: CN(C)C1C=[C:1]1[C:2](=O)[NH2:3]
product: CN(C)C1C=[CH:1]1.O=[C:2]=[NH:3]
bonds: broken C1–C2, N3–H4; formed C1–H4
barrier: 317 ± 3 kJ/mol
reaction energy: 77 ± 3 kJ/mol


reactant: CC([NH:1]C1=CC1CN)=[O:2]
product: C/C(=[N:1]\C1=CC1CN)[OH:2]
bonds: broken N1–H3; formed O2–H3
barrier: 178 ± 3 kJ/mol
reaction energy: 44 ± 3 kJ/mol

reactant: CC(=O)N[C:1]1=C[CH:2]1[CH2:3][NH2:4]
product: CC(=O)N[CH:1]1C=[CH:2]1.[CH2:3]=[NH:4]
bonds: broken C2–C3, N4–H5; formed C1–H5
barrier: 231 ± 3 kJ/mol
reaction energy: 105 ± 3 kJ/mol

reactant: CC(=O)[NH:3][C:1]1=C[CH:2]1CN
product: CC(=O)[N:3]=[C:1]=C[CH2:2]CN
bonds: broken C1–C2, N3–H4; formed C2–H4
barrier: 309 ± 3 kJ/mol
reaction energy: -68 ± 3 kJ/mol

reactant: NCC1C=C1[NH:1][C:2](=O)[CH3:3]
product: NCC1C=C1[N:1]=[C:2]=O.[CH4:3]
bonds: broken N1–H4, C2–C3; formed C3–H4
barrier: 362 ± 3 kJ/mol
reaction energy: 75 ± 3 kJ/mol


reactant: C[C:2](=O)[O:1]C1=CC1B(O)[OH:3]
product: C[C:2](=O)[O:3]B(O)C1C=C1[OH:1]
bonds: broken O1–C2, O3–H4; formed O1–H4, C2–O3
barrier: 270 ± 3 kJ/mol
reaction energy: 6 ± 3 kJ/mol

reactant: C[C:3](=O)[O:2]C1=C[CH:1]1B(O)O
product: C[CH:3]=O.OB(O)[C:1]1=CC1=[O:2]
bonds: broken C1–H4, O2–C3; formed C3–H4
barrier: 272 ± 3 kJ/mol
reaction energy: 67 ± 3 kJ/mol

reactant: OB(O)C1C=C1OC([CH3:1])=[O:2]
product: OB(O)C1C=C1OC(=[CH2:1])[OH:2]
bonds: broken C1–H3; formed O2–H3
barrier: 332 ± 3 kJ/mol
reaction energy: 114 ± 3 kJ/mol


reactant: CC(=O)[NH:3]C1C=C1C[c:1]1cccc[cH:2]1
product: CC(=O)[N:3]1[C@H]2C=C2C[C@@H:1]2C=CC=C[C@H:2]21
bonds: broken N3–H4; formed C1–H4, C2–N3
barrier: 399 ± 4 kJ/mol
reaction energy: 135 ± 4 kJ/mol


reactant: C=C(C)[CH:2]1C=[C:1]1OC
product: C=C(C)/[CH:2]=C/[C:1]OC
bonds: broken C1–C2
barrier: 152 ± 2 kJ/mol
reaction energy: 30 ± 1 kJ/mol


reactant: NC(C1=C[CH:1]1c1ccc(F)cc1)=[O:2]
product: N/C(=C1C=[C:1]\1c1ccc(F)cc1)[OH:2]
bonds: broken C1–H3; formed O2–H3
barrier: 274 ± 4 kJ/mol
reaction energy: 125 ± 4 kJ/mol

reactant: Fc1cc[c:3](C2C=C2C([NH2:1])=[O:2])[cH:4]c1
product: FC1=C[C@@H:4]2[O:2]C(=[NH:1])C3=C[C@@H]3[C@H:3]2C=C1
bonds: broken N1–H5; formed O2–C4, C3–H5
barrier: 433 ± 4 kJ/mol
reaction energy: 222 ± 4 kJ/mol